Calculated reactions, lowest barriers found (gas phase, no zero-point energy; closed-shell steps only; from a machine-learned potential, ±0.6 kcal/mol)

product, barrier, reaction energy (kcal/mol)

Start: C#C/N=C/S[C@@H]1C[Si@H]1C
C[Si@@]12C=C=NCS[C@@H]1C2	59.0	-30.0